Isomers, calculated energies in kJ/mol (gas phase, no zero-point energy; best shapes found; from a machine-learned potential, ±4 kJ/mol)

NC(=O)[C@@H]1C(=O)NC(=O)[C@@H]1CF < N=C(O)[C@@H]1C(=O)NC(=O)[C@@H]1CF < NC(=O)[C@@H]1C(=O)N=C(O)[C@@H]1CF < NC(=O)CC(CF)C(=O)N=C=O < [NH3+]/C([O-])=C1\C(=O)NC(=O)C1CF < [NH2+]=C(O)[C@@H]1C(=O)N=C([O-])[C@@H]1CF
0, 64, 66, 79, 88, 217

CC(C)=C(C)C(C)C#CCBr ≈ C[C@@H]1[C@@H](C#CCBr)CC1(C)C < C=CC(C)(C)CC=C=CCBr
0, 0, 2

CC(=O)/N=C(\N)C(C)N(C)C < CC(=O)N/C(N)=C(/C)N(C)C < C/C(O)=N/C(=N)C(C)N(C)C < C=C(O)/N=C(\N)C(C)N(C)C < C=C([O-])NC(=[NH2+])C(C)N(C)C
0, 34, 47, 89, 121

CC(=O)O[C@@H]1C(=O)NC(=O)[C@H]1ON=O < CC(=O)O[C@@H]1C(=O)NC(=O)[C@H]1[N+](=O)[O-] < CC(=O)OC1C(=O)NC(=O)/C1=[N+](/[O-])O < CC(=O)O/[N+]([O-])=C/C(=O)NC(=O)C=O
0, 4, 26, 130